Lowest calculated barriers found (gas phase, electronic energies; reactants and products apart; closed-shell steps only)

reaction, barrier, reaction energy (kcal/mol)
CC(O)COC(F)(F)F>>CCC=O.OC(F)(F)F  67.5 ± 0.6  6.2 ± 0.6
CC(O)COC(F)(F)F>>CC(CO)OC(F)(F)F  68.0 ± 0.6  0.6 ± 0.6
CC(O)COC(F)(F)F>>C=CCOC(F)(F)F.O  73.2 ± 0.6  17.6 ± 0.6
CC(O)COC(F)(F)F>>C/C=C\OC(F)(F)F.O  73.4 ± 0.6  14.9 ± 0.6
CC(O)COC(F)(F)F>>C/C=C/OC(F)(F)F.O  74.8 ± 0.6  15.5 ± 0.6
CC(O)COC(F)(F)F>>CC=O.COC(F)(F)F  97.2 ± 0.6  16.7 ± 0.6
CC(O)COC(F)(F)F>>OCCCOC(F)(F)F  107.3 ± 0.6  3.9 ± 0.6
C=C=Cc1ccc(F)cc1.S>>Fc1ccc(/C=C\CS)cc1  32.8 ± 2.1  -29.9 ± 0.8
C=C=Cc1ccc(F)cc1.S>>C=C(S)Cc1ccc(F)cc1  52.1 ± 0.8  -31.4 ± 0.8
C=C=Cc1ccc(F)cc1.S>>C=C(S)/C=C1\C=CC(F)=CC1  60.3 ± 0.8  -1.5 ± 0.8